[1,3] hydrogen shift, calculated reaction energy and barrier (electronic energies, gas phase; closed-shell steps only; machine-learned potential, ±0.03 eV)

reaction energy, barrier in eV
C[C@H]1NCOC[C@]1(C)N=O>>CC1=[NH+]COCC1(C)N[O-]  0.97  1.91
C=C(N)/N=C\CN1CC1>>C=C([NH-])/[NH+]=C\CN1CC1  1.71  2.29
NC/C(O)=C\S>>NCC(=O)CS  -0.33  2.52
C=C(C)ONC(C)(C)N>>C=C(C)O[N-]C(C)(C)[NH3+]  2.44  2.54
CC(C)(CCl)CCC=N>>CC(C)(CCl)C/C=C/N  0.02  2.96